Computed reactant, transition state and product (electronic energies, gas phase; machine-learned potential, ±0.7 kcal/mol)

CN1C2=CSC1CC(C)(C)[SiH2]2 → C[N+]1=CCC(C)(C)[SiH2]/C1=C/[S-] (ring opening)

Start (Å)
C -1.31 2.29 1.36
N -0.75 1.17 0.61
C -1.71 0.07 0.44
C -2.47 0.24 -0.67
S -1.96 1.58 -1.68
C -0.33 1.44 -0.73
C 0.47 0.22 -1.26
C 0.89 -0.85 -0.22
C 2.01 -0.32 0.67
C 1.41 -2.06 -0.99
Si -0.63 -1.36 0.85
H -0.55 3.07 1.44
H -1.55 1.94 2.36
H -2.21 2.70 0.89
H -3.22 -0.45 -1.02
H 0.20 2.39 -0.80
H -0.11 -0.26 -2.05
H 1.38 0.59 -1.75
H 2.35 -1.08 1.38
H 2.88 -0.05 0.05
H 1.70 0.56 1.23
H 0.65 -2.49 -1.65
H 1.74 -2.85 -0.31
H 2.26 -1.78 -1.61
H -0.26 -1.44 2.28
H -1.18 -2.67 0.42

Saddle point (Å), 10 kcal/mol above the start
C -1.36 2.45 1.22
N -0.80 1.29 0.55
C -1.65 0.11 0.47
C -2.48 0.22 -0.63
S -2.39 1.45 -1.80
C -0.06 1.45 -0.52
C 0.56 0.24 -1.17
C 0.93 -0.89 -0.19
C 2.04 -0.43 0.76
C 1.44 -2.08 -1.01
Si -0.65 -1.38 0.79
H -0.64 3.26 1.22
H -1.62 2.17 2.24
H -2.26 2.75 0.67
H -3.19 -0.60 -0.79
H 0.36 2.44 -0.69
H -0.13 -0.13 -1.93
H 1.46 0.57 -1.70
H 2.35 -1.24 1.42
H 2.92 -0.12 0.18
H 1.73 0.41 1.38
H 0.69 -2.43 -1.72
H 1.72 -2.91 -0.37
H 2.33 -1.78 -1.59
H -0.29 -1.64 2.21
H -1.30 -2.58 0.22

Product (Å), +1 kcal/mol from the start
C -1.36 2.72 0.31
N -0.84 1.42 -0.12
C -1.61 0.26 0.07
C -3.00 0.27 0.13
S -4.16 1.44 -0.13
C 0.37 1.39 -0.63
C 1.00 0.15 -1.15
C 1.07 -0.99 -0.11
C 1.82 -0.52 1.14
C 1.80 -2.18 -0.74
Si -0.74 -1.36 0.28
H -0.52 3.42 0.38
H -1.84 2.60 1.28
H -2.11 3.06 -0.39
H -3.40 -0.72 0.34
H 0.90 2.33 -0.63
H 0.42 -0.19 -2.01
H 2.00 0.40 -1.50
H 1.91 -1.33 1.86
H 2.83 -0.18 0.87
H 1.31 0.31 1.64
H 1.31 -2.50 -1.65
H 1.83 -3.03 -0.05
H 2.83 -1.91 -0.97
H -0.87 -1.89 1.66
H -1.27 -2.38 -0.65

Bond lengths, start to saddle to product (Å; atoms in order): S5–C6 1.89, 2.66, 4.57


CC1OCC(NO)=CS1 → C=C(C=S)NO.CC=O (retro-[4+2] cycloaddition)

Start (Å)
C -2.07 -0.05 -2.14
C -1.18 -0.18 -0.94
O 0.12 0.22 -1.30
C 1.09 -0.15 -0.34
C 0.78 0.33 1.04
N 1.91 0.41 1.90
O 2.49 -0.91 2.01
C -0.42 0.76 1.44
S -1.83 0.86 0.41
H -3.09 -0.34 -1.89
H -2.07 0.98 -2.50
H -1.70 -0.70 -2.94
H -1.16 -1.21 -0.56
H 1.23 -1.24 -0.34
H 2.03 0.31 -0.67
H 1.60 0.63 2.84
H 3.41 -0.75 1.81
H -0.58 1.12 2.45

Saddle point (Å), 38 kcal/mol above the start
C -1.86 0.65 -2.12
C -0.98 -0.42 -1.53
O 0.25 -0.21 -1.41
C 0.97 -1.10 0.22
C 0.76 -0.10 1.15
N 1.85 0.72 1.55
O 2.83 -0.10 2.23
C -0.54 0.27 1.52
S -1.91 -0.30 0.77
H -2.91 0.45 -1.92
H -1.58 1.62 -1.73
H -1.70 0.64 -3.20
H -1.35 -1.45 -1.55
H 0.24 -1.89 0.14
H 1.97 -1.29 -0.14
H 1.53 1.37 2.26
H 3.64 0.14 1.79
H -0.65 1.06 2.26

Product (Å), +16 kcal/mol from the start
C 0.16 1.99 -1.73
C 1.08 0.88 -1.37
O 2.21 1.04 -0.95
C -0.25 -2.26 0.52
C -0.51 -1.03 1.00
N 0.48 -0.07 1.30
O 1.78 -0.61 1.30
C -1.86 -0.50 1.20
S -3.25 -1.17 0.69
H -0.65 2.01 -0.99
H 0.68 2.95 -1.72
H -0.29 1.81 -2.70
H 0.68 -0.14 -1.49
H -1.10 -2.89 0.27
H 0.75 -2.62 0.40
H 0.33 0.34 2.21
H 2.22 -0.11 0.60
H -1.90 0.45 1.73

Bond lengths, start to saddle to product (Å; atoms in order): C2–S9 1.82, 2.49, 5.21; O3–C4 1.42, 1.99, 4.38